Calculated reaction path (electronic energies, gas phase; ±1.9 kJ/mol)

C=CCC[C@@H](C=C)[C@H]1CO1 → C[C@@H]1CC=C([C@H]2CO2)CC1

Reactant (Å):
C 0.20 1.23 1.79
C -0.11 1.19 0.49
C 0.48 0.22 -0.50
C 0.34 -1.25 -0.07
C -1.04 -1.84 -0.36
C -2.17 -1.12 0.30
C -3.20 -0.58 -0.35
C 1.93 0.50 -0.81
C 2.61 1.76 -0.51
O 2.84 0.59 0.29
H -0.24 1.98 2.43
H 0.90 0.54 2.23
H -0.80 1.92 0.10
H -0.06 0.33 -1.45
H 1.08 -1.85 -0.60
H 0.57 -1.34 0.99
H -1.21 -1.85 -1.44
H -1.05 -2.89 -0.04
H -2.13 -1.04 1.38
H -4.00 -0.07 0.17
H -3.27 -0.63 -1.43
H 2.33 -0.08 -1.64
H 2.07 2.55 -0.01
H 3.46 2.06 -1.11

Transition state (Å), 195 kJ/mol above it:
C -0.46 0.60 2.07
C 0.18 1.07 0.96
C 0.62 0.21 -0.09
C 0.60 -1.25 0.19
C -0.84 -1.96 0.37
C -1.95 -1.00 0.34
C -1.97 -0.19 -0.82
C 1.47 0.68 -1.20
C 2.06 2.01 -1.28
O 2.88 0.90 -0.92
H -0.92 1.29 2.76
H -0.40 -0.43 2.37
H 0.19 2.14 0.77
H -0.83 0.29 -0.74
H 1.15 -1.78 -0.58
H 1.12 -1.43 1.14
H -0.93 -2.64 -0.48
H -0.83 -2.57 1.27
H -2.55 -0.78 1.21
H -2.71 0.60 -0.88
H -1.83 -0.73 -1.75
H 1.33 0.15 -2.13
H 1.89 2.72 -0.48
H 2.27 2.44 -2.25

Product (Å), at -95 kJ/mol:
C -0.98 0.62 1.22
C 0.12 1.09 0.32
C 1.00 0.19 -0.14
C 0.77 -1.25 0.22
C -0.70 -1.60 -0.04
C -1.68 -0.65 0.69
C -2.84 -0.28 -0.23
C 2.15 0.53 -1.01
C 2.92 1.76 -0.84
O 3.44 0.51 -0.39
H -1.72 1.40 1.37
H -0.55 0.40 2.20
H 0.22 2.14 0.07
H -2.48 0.32 -1.07
H 1.42 -1.91 -0.36
H 1.01 -1.42 1.27
H -0.87 -1.51 -1.12
H -0.91 -2.63 0.23
H -2.09 -1.18 1.55
H -3.60 0.30 0.30
H -3.32 -1.17 -0.64
H 2.15 0.06 -1.99
H 2.64 2.45 -0.06
H 3.44 2.19 -1.69

Bond lengths, start to saddle to product (Å; atoms in order): C3-H14 1.10, 1.59, 3.60; C1-C6 3.66, 2.79, 1.55; C7-H14 3.45, 1.24, 1.09


C=CCCC(C=C)C(=O)OC → COC(=O)C1=CCC(C)CC1

Reactant (Å):
C -0.88 0.82 -2.03
C -0.76 0.97 -0.71
C 0.20 0.23 0.20
C 0.82 -1.05 -0.37
C -0.00 -2.30 -0.07
C -1.41 -2.26 -0.57
C -2.49 -2.38 0.20
C 1.27 1.22 0.61
O 2.42 1.21 0.26
O 0.75 2.17 1.41
C 1.68 3.19 1.79
H -1.58 1.43 -2.58
H -0.30 0.11 -2.59
H -1.37 1.71 -0.21
H -0.35 -0.02 1.11
H 1.82 -1.17 0.06
H 0.98 -0.94 -1.44
H 0.52 -3.16 -0.51
H -0.02 -2.46 1.01
H -1.54 -2.12 -1.64
H -2.39 -2.52 1.27
H -3.48 -2.35 -0.21
H 2.10 3.67 0.91
H 2.49 2.76 2.38
H 1.11 3.90 2.38

Transition state (Å), 169 kJ/mol above it:
C -1.09 0.47 -2.19
C -0.62 1.01 -1.05
C 0.38 0.38 -0.25
C 1.11 -0.77 -0.82
C 0.31 -2.20 -0.89
C -1.11 -2.04 -0.62
C -1.40 -1.49 0.65
C 0.95 1.02 0.94
O 1.86 0.56 1.61
O 0.33 2.17 1.26
C 0.84 2.80 2.44
H -1.92 0.92 -2.72
H -0.60 -0.36 -2.68
H -1.10 1.89 -0.64
H -0.75 -0.44 0.53
H 2.02 -0.94 -0.26
H 1.36 -0.56 -1.86
H 0.52 -2.66 -1.85
H 0.77 -2.80 -0.11
H -1.85 -2.08 -1.40
H -0.84 -1.90 1.48
H -2.43 -1.25 0.89
H 1.87 3.11 2.30
H 0.79 2.13 3.29
H 0.20 3.67 2.60

Product (Å), at -109 kJ/mol:
C -1.36 -0.06 -1.39
C -0.58 0.84 -0.48
C 0.67 0.47 -0.17
C 1.17 -0.85 -0.69
C 0.10 -1.91 -0.40
C -1.29 -1.54 -0.94
C -2.36 -1.83 0.11
C 1.55 1.27 0.71
O 2.66 0.93 1.04
O 0.99 2.43 1.10
C 1.82 3.21 1.97
H -2.40 0.26 -1.46
H -0.94 0.02 -2.39
H -1.00 1.76 -0.11
H -2.21 -1.19 0.98
H 2.11 -1.10 -0.22
H 1.34 -0.77 -1.76
H 0.42 -2.87 -0.81
H 0.04 -2.03 0.68
H -1.51 -2.15 -1.82
H -2.31 -2.86 0.44
H -3.36 -1.64 -0.28
H 2.74 3.49 1.46
H 2.07 2.65 2.87
H 1.24 4.09 2.21

Changing bonds at start, saddle and product (Å; atoms numbered as listed): C3-H15 1.09, 1.61, 3.52; C1-C6 3.45, 2.97, 1.54; C7-H15 3.31, 1.23, 1.09


CC[C@@H](Br)[C@@H]1CO1 → Br.C/C=C/C1CO1 (loss of hydrogen bromide)

Reactant (Å):
C 2.13 0.15 -1.18
C 0.76 0.65 -0.73
C 0.11 -0.19 0.34
Br 1.15 -0.15 2.00
C -1.27 0.29 0.68
C -2.32 -0.64 1.06
O -2.27 -0.09 -0.27
H 2.54 0.79 -1.95
H 2.83 0.14 -0.34
H 2.06 -0.86 -1.57
H 0.07 0.65 -1.58
H 0.83 1.68 -0.38
H 0.07 -1.24 0.05
H -1.33 1.32 1.02
H -3.15 -0.28 1.66
H -2.10 -1.69 1.12

Transition state (Å), 230 kJ/mol above it:
C 1.99 0.26 -1.45
C 0.74 0.72 -0.74
C -0.07 -0.20 -0.07
Br 1.13 0.54 2.37
C -1.45 0.08 0.33
C -2.10 -0.82 1.28
O -2.32 -0.99 -0.12
H 2.69 1.08 -1.57
H 2.48 -0.52 -0.88
H 1.75 -0.13 -2.44
H 0.23 1.60 -1.13
H 1.06 1.02 0.40
H 0.30 -1.19 0.16
H -1.83 1.08 0.19
H -2.96 -0.43 1.83
H -1.51 -1.58 1.76

Product (Å), at +71 kJ/mol:
C 2.01 0.30 -1.46
C 0.61 0.55 -1.02
C -0.16 -0.33 -0.38
Br 1.48 0.91 2.72
C -1.53 -0.04 0.08
C -2.08 -0.69 1.27
O -2.47 -1.11 -0.03
H 2.70 0.99 -0.98
H 2.31 -0.72 -1.23
H 2.11 0.45 -2.54
H 0.19 1.54 -1.23
H 0.98 0.66 1.41
H 0.21 -1.33 -0.15
H -1.93 0.93 -0.20
H -2.85 -0.18 1.84
H -1.47 -1.39 1.82

Bond lengths, start to saddle to product (Å; atoms in order): C2-H12 1.09, 1.22, 2.46; C3-Br4 1.96, 2.82, 3.72; Br4-H12 3.02, 2.03, 1.42